Calculated reactions, lowest barriers found (gas phase, no zero-point energy; products apart; machine-learned potential, ±2 kJ/mol)

Start: CCC(C=O)C[SiH3]

| product | barrier (kJ/mol) | reaction energy (kJ/mol) | kind |
|---|---|---|---|
| CCC1CO[SiH2]C1 | 193 | -147 |  |
| CC[C@@H]1C[C@H]1O[SiH3] | 209 | -19 |  |
| CC/C(=C\O)C[SiH3] | 308 | +29 | [1,3] hydrogen shift |
| CC/C(=C/O)C[SiH3] | 311 | +25 | [1,3] hydrogen shift |
| C=CCC.[C-]#[O+].[SiH4] | 316 | +129 |  |
| O=CC1CC[SiH2]C1.[H][H] | 350 | +54 | loss of hydrogen |


Start: C=C1C/C1=C(\F)C(C)Cl

| product | barrier (kJ/mol) | reaction energy (kJ/mol) | kind |
|---|---|---|---|
| C/C=C(/F)C1=C(CCl)C1 | 186 | +11 | [1,5] shift of a group |
| CC1=C(/C(F)=C(/C)Cl)C1 | 202 | 0 | [1,5] hydrogen shift |
| C=C1C=C1/C(F)=C\C.Cl | 249 | +96 | loss of hydrogen chloride |
| CC1=C([C@@]2(F)C[C@@H]2Cl)C1 | 270 | +69 |  |
| CC1=C([C@@]2(F)C[C@H]2Cl)C1 | 281 | +62 |  |
| C=C1CC1=C=C(C)Cl.F | 320 | +105 | loss of hydrogen fluoride |